Calculated reactions, lowest barriers found (gas phase, no zero-point energy; reactants and products apart)

Reactions of CC(C)=CNS.O=NSC1=CC1
  CC(C)(N=O)[C@H](NS)[C@@H]1CC1=S   reaction energy -35.1 ± 0.8 kcal/mol; Ea = 23.2 ± 0.8 kcal/mol

---

Reactions of C/N=N\C[C@H](C)[C@@H](O)[SiH3]
  CC[C@H](C)[C@@H](O)[SiH3].N#N   reaction energy -61.7 ± 0.6 kcal/mol; Ea = 51.1 ± 2.1 kcal/mol  (loss of nitrogen)

---

Reactions of O=c1nc(C(=S)Br)cc(S)[pH]1
  O=c1[nH]c(C(=S)Br)cc(S)p1   reaction energy -25.9 ± 0.8 kcal/mol; Ea = 34.0 ± 0.8 kcal/mol  ([1,5] hydrogen shift)
  Oc1nc(C(=S)Br)cc(S)p1   reaction energy -21.5 ± 0.8 kcal/mol; Ea = 37.4 ± 0.8 kcal/mol  (hydrogen shift)
  O=C1N=C(C(=S)Br)CC(S)=P1   reaction energy -0.9 ± 0.8 kcal/mol; Ea = 50.2 ± 0.8 kcal/mol
  O=C1N=C(C(=S)Br)CC(=S)P1   reaction energy +2.6 ± 0.8 kcal/mol; Ea = 51.6 ± 0.8 kcal/mol  ([1,3] hydrogen shift)